Lowest calculated barriers found (gas phase, electronic energies; products apart)

**C=C=CC(S)/C=C/C**

| product | barrier (kcal/mol) | reaction energy (kcal/mol) | kind |
|---|---|---|---|
| C#CC.C/C=C/C=S | 43.0 ± 0.6 | +16.1 ± 0.6 |  |
| C/C=C/C=S.C=C=C | 52.1 ± 2.1 | +17.4 ± 0.6 |  |
| C=C=C/C(S)=C/CC | 56.6 ± 2.1 | -5.5 ± 0.6 |  |
| CC1C=C(S)C=CC1 | 89.1 ± 2.1 | -36.2 ± 0.6 |  |